Calculated reactions, lowest barriers found (gas phase, no zero-point energy; products apart, ions in contact; machine-learned potential, ±0.6 kcal/mol)

reaction, reaction energy, barrier (kcal/mol)
C[C@@]1(Br)C[C@](O)(P)NN1>>Br.CC1=NNC(O)(P)C1  8  20
C[C@@]1(Br)C[C@](O)(P)NN1>>CC1=CC(O)(P)[NH2+]N1.[Br-]  8  26
C[C@@]1(Br)C[C@](O)(P)NN1>>CC(Br)(CC(=O)P)NN  1  41
C[C@@]1(Br)C[C@](O)(P)NN1>>CC1(Br)CC(=P)NN1.O  9  52
C[C@@]1(Br)C[C@](O)(P)NN1>>CC1(Br)C=C(P)NN1.O  10  54